[1,2] shift of a group: 6 computed examples (gas phase, no zero-point energy; closed-shell steps only)

barrier, reaction energy in kcal/mol
C=CC1BCCN1 → C=C[BH-]1C=[NH+]CC1: 13 ± 1, 0 ± 1
CC12C=C(CC1)OC2 → C[C@]12CC[C@H]1[C]OC2: 16 ± 2, -19 ± 2
C/C(F)=C/PC(F)=S → C/C(F)=C/[PH](F)=C=S: 42 ± 1, 15 ± 1
COP[C@]1(F)C[C@@H]1C → CO[PH](F)=C1CC1C: 73 ± 1, -2 ± 1
CP(C)(=O)C[N+](=O)[O-] → CP(C)(=O)CON=O: 67 ± 1, 4 ± 1
CP(C)(=O)Cc1ccc([N+](=O)[O-])cc1 → CP(C)(=O)Cc1ccc(ON=O)cc1: 65 ± 1, 2 ± 1